Computed reactions and their energies (gas phase, electronic energies; reactants and products apart; closed-shell steps only; machine-learned potential)

reactant: C=NC(=S)C=N.CC(N)OCN
product: CC(N)OC[NH2+]C/N=C(\[S-])C=N
reaction energy: -0.64 ± 0.04 eV

---

reactant: C=CSCCC(C)=S
product: CC1=CCSC(C)S1
reaction energy: -0.85 ± 0.02 eV

reactant: C=CSCCC(C)=S
product: C=C1CCSCCS1
reaction energy: -0.51 ± 0.02 eV

reactant: C=CSCCC(C)=S
product: C=CSC/C=C(\C)S
reaction energy: 0.19 ± 0.02 eV

reactant: C=CSCCC(C)=S
product: C=CSCCC(=C)S
reaction energy: 0.22 ± 0.02 eV

---

reactant: N=C1CCN1S.OCNC1=CON1
product: N=C(CCNS)N(CO)C1=CON1
reaction energy: -1.13 ± 0.04 eV

---

reactant: C#CCC(=C)C(C)(C)N1NO1
product: C#CCC(=C)C(C)(C)[N+](=N)[O-]
reaction energy: -2.07 ± 0.03 eV

reactant: C#CCC(=C)C(C)(C)N1NO1
product: C#CCC(=C)C(C)(C)/N=[NH+]\[O-]
reaction energy: -1.91 ± 0.03 eV

reactant: C#CCC(=C)C(C)(C)N1NO1
product: CC(C)(C1=CC=CC1)N1NO1
reaction energy: -1.59 ± 0.03 eV

---

reactant: NSC1N=C(C=O)CO1
product: N=S.O=CC1COC=N1
reaction energy: 1.57 ± 0.09 eV

reactant: NSC1N=C(C=O)CO1
product: NS/C=N/C(C=O)C=O
reaction energy: 0.27 ± 0.03 eV

reactant: NSC1N=C(C=O)CO1
product: NS/C=N\C(C=O)C=O
reaction energy: 0.32 ± 0.03 eV

reactant: NSC1N=C(C=O)CO1
product: NSC1=[NH+]/C(=C/[O-])CO1
reaction energy: 1.07 ± 0.03 eV

reactant: NSC1N=C(C=O)CO1
product: NSC1N[C]CO1.[C-]#[O+]
reaction energy: 1.48 ± 0.03 eV

---

reactant: CC1(C)CC1S.N=C/C(Cl)=C\O
product: CC1(C)C[C@@]1(S)[C@H](O)/C(Cl)=C\N
reaction energy: -0.65 ± 0.04 eV

reactant: CC1(C)CC1S.N=C/C(Cl)=C\O
product: CC1(C)CC1SNC/C(Cl)=C\O
reaction energy: -0.05 ± 0.04 eV

---

reactant: COCCNC(C)C
product: C.C/C=N/CCOC
reaction energy: 0.56 ± 0.02 eV

reactant: COCCNC(C)C
product: C.CC(C)NCC=O
reaction energy: -0.06 ± 0.02 eV

---

reactant: CS(=O)CO[SiH2]C(F)(F)F
product: C[S+](O)[CH-]O[SiH2]C(F)(F)F
reaction energy: 1.33 ± 0.03 eV

reactant: CS(=O)CO[SiH2]C(F)(F)F
product: [CH2-][S+](O)CO[SiH2]C(F)(F)F
reaction energy: 1.24 ± 0.03 eV

reactant: CS(=O)CO[SiH2]C(F)(F)F
product: C[SH+]CO[SiH]([O-])C(F)(F)F
reaction energy: -0.64 ± 0.03 eV

reactant: CS(=O)CO[SiH2]C(F)(F)F
product: O=S1CO[SiH](C(F)(F)F)C1.[H][H]
reaction energy: 0.47 ± 0.03 eV

---

reactant: CC(=O)NCO[SiH2]OC(C)=O
product: C=NC(C)=O.CC(=O)O[SiH2]O
reaction energy: 1.08 ± 0.03 eV

reactant: CC(=O)NCO[SiH2]OC(C)=O
product: CC1=[NH+]CO[SiH]([O-])O1.CC=O
reaction energy: 1.08 ± 0.03 eV

reactant: CC(=O)NCO[SiH2]OC(C)=O
product: C=C=O.CC(=O)O[SiH2]OCN
reaction energy: 1.78 ± 0.03 eV

reactant: CC(=O)NCO[SiH2]OC(C)=O
product: C.CC(=O)O[SiH2]OCN=C=O
reaction energy: 0.92 ± 0.03 eV

---

reactant: CO[SiH2]OC
product: C=O.CO[SiH3]
reaction energy: 2.30 ± 0.02 eV

reactant: CO[SiH2]OC
product: CO[SiH]1CO1.[H][H]
reaction energy: 2.19 ± 0.02 eV

reactant: CO[SiH2]OC
product: C.CO[SiH]=O
reaction energy: 0.56 ± 0.02 eV

reactant: CO[SiH2]OC
product: CO[SiH](C)O
reaction energy: -1.12 ± 0.02 eV

---

reactant: C[N+]1(C)[BH-]2CC21N
product: C=C(N)BN(C)C
reaction energy: -2.14 ± 0.02 eV

reactant: C[N+]1(C)[BH-]2CC21N
product: C=[BH-][N+](C)(C)[C]N
reaction energy: 0.88 ± 0.02 eV

---

reactant: CC1=C=CC2CN2C1=O
product: CC#C/C=C\CN=C=O
reaction energy: -1.70 ± 0.03 eV